Calculated reaction energies (gas phase, no zero-point energy; relative to separate molecules; from a machine-learned potential)

Reactant: CC1N=CC1=O.N=C(O)CCS
Product: CC1=N[C@@H](N[C@@H](O)CCS)C1=O
Reaction energy: -8.9 ± 0.8 kcal/mol

Reactant: O=C=NC1=CC1.[O-]C1=C=[NH+]NC1
Product: O=C1CNN[C@@]12C(=O)N=C1C[C@H]12
Reaction energy: -48.4 ± 0.8 kcal/mol

Reactant: O=C=NC1=CC1.[O-]C1=C=[NH+]NC1
Product: O=C=[N+]=C1CC1C1=C([O-])CNN1
Reaction energy: -35.5 ± 2.2 kcal/mol